Computed reactant, transition state and product (gas phase, no zero-point energy; ±0.03 eV)

CC#C/N=C(\C=C/F)CC → CCC1=CC(F)C(C)=C=N1 (ring closure (ring of 6))

Start (Å)
C 0.490 -3.248 -2.273
C 0.250 -1.888 -1.806
C 0.069 -0.767 -1.391
N -0.184 0.513 -1.067
C -0.046 0.937 0.141
C 0.425 0.130 1.282
C 1.519 -0.623 1.322
F 2.362 -0.735 0.297
C -0.465 2.347 0.440
C -1.810 2.390 1.166
H 0.585 -3.280 -3.357
H 1.402 -3.653 -1.837
H -0.335 -3.900 -1.988
H -0.128 0.199 2.209
H 1.842 -1.183 2.188
H -0.533 2.878 -0.506
H 0.299 2.829 1.053
H -1.770 1.866 2.121
H -2.103 3.419 1.366
H -2.584 1.926 0.557

Saddle point (Å), 1.26 eV above the start
C 0.919 -3.086 -1.677
C 0.418 -1.737 -1.378
C 0.160 -0.546 -1.657
N -0.225 0.657 -1.399
C -0.168 1.018 -0.108
C 0.062 0.018 0.857
C 0.731 -1.170 0.553
F 2.067 -1.100 0.257
C -0.595 2.413 0.229
C -1.442 2.524 1.490
H 1.070 -3.193 -2.749
H 1.868 -3.267 -1.174
H 0.205 -3.844 -1.359
H -0.535 0.035 1.758
H 0.547 -2.067 1.133
H -1.129 2.809 -0.633
H 0.311 3.015 0.347
H -0.891 2.199 2.372
H -1.742 3.557 1.649
H -2.344 1.919 1.408

Product (Å), 0.00 eV from the start
C 0.675 -2.904 -1.681
C 0.863 -1.543 -1.102
C 0.719 -0.345 -1.643
N 0.556 0.852 -1.382
C -0.125 0.980 -0.131
C 0.137 -0.011 0.751
C 0.882 -1.272 0.395
F 2.148 -1.257 0.995
C -0.859 2.255 0.113
C -1.374 2.423 1.533
H 0.350 -2.845 -2.717
H 1.598 -3.482 -1.644
H -0.080 -3.453 -1.117
H -0.170 0.093 1.782
H 0.363 -2.130 0.833
H -1.689 2.304 -0.596
H -0.191 3.077 -0.154
H -0.554 2.420 2.251
H -1.903 3.369 1.633
H -2.061 1.623 1.800

Bond lengths, start to saddle to product (Å; atoms in order): C2–C7 3.61, 2.04, 1.52


CC1=C=CP/C(=N\N)C1 → CC1=CC=P/C(=N\N)C1 ([1,3] hydrogen shift)

Start (Å)
C 0.575 0.688 -2.434
C 0.492 1.076 -0.997
C 1.487 1.228 -0.142
C 1.851 0.899 1.083
P 0.828 -0.462 1.760
C -0.661 -0.259 0.659
N -1.584 -1.144 0.586
N -1.427 -2.294 1.342
C -0.816 0.974 -0.231
H 0.055 -0.260 -2.586
H 1.608 0.578 -2.755
H 0.091 1.429 -3.070
H 2.432 1.517 1.752
H 1.334 -1.593 1.081
H -2.324 -2.745 1.423
H -1.039 -2.119 2.264
H -1.678 0.819 -0.878
H -0.987 1.858 0.381

Saddle point (Å), 2.59 eV above the start
C 0.741 0.502 -2.527
C 0.655 0.900 -1.093
C 1.672 0.637 -0.145
C 1.689 0.834 1.183
P 0.981 -0.807 1.623
C -0.616 -0.389 0.750
N -1.708 -1.040 0.895
N -1.782 -1.969 1.910
C -0.634 0.747 -0.328
H 0.459 -0.549 -2.658
H 1.745 0.640 -2.919
H 0.049 1.094 -3.124
H 1.621 1.784 1.693
H 1.651 -0.594 -0.160
H -2.749 -2.139 2.132
H -1.252 -1.703 2.735
H -1.494 0.577 -0.976
H -0.795 1.667 0.246

Product (Å), -1.61 eV from the start
C 0.564 0.770 -2.505
C 0.578 0.552 -1.028
C 1.720 0.500 -0.315
C 1.757 0.346 1.121
P 0.516 -0.163 2.144
C -0.786 -0.386 0.883
N -1.771 -1.208 0.989
N -1.839 -2.030 2.089
C -0.758 0.480 -0.344
H 0.108 -0.083 -3.011
H 1.568 0.915 -2.899
H -0.040 1.645 -2.755
H 2.709 0.543 1.604
H 2.667 0.612 -0.831
H -2.801 -2.276 2.253
H -1.401 -1.662 2.928
H -1.530 0.128 -1.030
H -1.030 1.506 -0.056

Bond lengths, start to saddle to product (Å; atoms in order): P5–H14 1.41, 1.92, 3.75; C3–H14 3.08, 1.23, 1.08


C=C1CCN(O[SiH2]O)C=N1 → C=C1CCN2O[SiH2]OC2N1

Start (Å)
C -0.513 0.774 3.336
C -0.292 0.531 2.040
C -1.385 0.216 1.055
C -0.893 -0.825 0.062
N 0.306 -0.274 -0.549
O 0.899 -1.245 -1.424
Si 0.838 -0.579 -2.945
O 1.776 0.744 -3.093
C 1.262 0.180 0.369
N 1.032 0.584 1.559
H -1.510 0.726 3.747
H 0.312 1.020 3.987
H -2.276 -0.140 1.568
H -1.652 1.121 0.505
H -1.622 -1.017 -0.722
H -0.650 -1.767 0.562
H -0.565 -0.255 -3.250
H 1.408 -1.612 -3.810
H 1.429 1.576 -2.770
H 2.267 0.205 -0.034

Saddle point (Å), 2.08 eV above the start
C -0.476 1.602 2.414
C -0.216 0.843 1.353
C -1.253 0.096 0.563
C -0.787 -1.336 0.313
N 0.599 -1.320 -0.154
O 0.833 -1.705 -1.478
Si 0.623 -0.257 -2.479
O 1.011 1.016 -1.632
C 1.437 -0.376 0.213
N 1.133 0.750 0.876
H -1.488 1.709 2.778
H 0.319 2.129 2.918
H -2.202 0.089 1.095
H -1.394 0.595 -0.397
H -1.367 -1.836 -0.456
H -0.827 -1.926 1.228
H -0.807 -0.315 -2.860
H 1.464 -0.608 -3.636
H 1.157 1.239 -0.221
H 2.411 -0.430 -0.245

Product (Å), +0.28 eV from the start
C -0.713 1.959 1.892
C -0.312 0.914 1.165
C -1.235 -0.085 0.528
C -0.542 -1.442 0.529
N 0.743 -1.443 -0.186
O 0.498 -1.810 -1.567
Si 0.478 -0.453 -2.521
O 1.034 0.594 -1.393
C 1.397 -0.119 -0.196
N 1.040 0.582 0.981
H -1.763 2.122 2.072
H -0.006 2.656 2.322
H -2.173 -0.127 1.078
H -1.469 0.219 -0.495
H -1.147 -2.217 0.068
H -0.328 -1.739 1.554
H -0.865 -0.056 -2.978
H 1.368 -0.640 -3.674
H 1.692 1.307 1.229
H 2.475 -0.260 -0.215

Changing bonds at start, saddle and product (Å; atoms numbered as listed): O8–H19 0.96, 1.44, 2.80; O8–C9 3.54, 2.35, 1.44; N10–H19 4.46, 1.20, 1.01